Isomers by computed energy, kcal/mol (gas phase, electronic energies; best shapes found; ±0.6 kcal/mol)

CNC1(N)SC1(C)C  0
C/N=C(\SN)C(C)C  5
CNC(SN)=C(C)C  12